Loss of ethylene, calculated barrier (gas phase, no zero-point energy; closed-shell steps only; ±0.7 kcal/mol)

barrier in kcal/mol
CCC(=C=O)OC(N)CN → C=C.NCC(N)OC#CO: 73.1
C=C=C(CC)C(=O)C(=C)Br → C=C.C=C=C=C(O)C(=C)Br: 69.1
CCC(C)(C)N=C=NNC → C=C.CN/N=C/N=C(C)C: 57.6
C=NC(N)(F)CC → C/N=C(/N)F.C=C: 57.5
CCN(C=N)CC → C=C.CC/N=C\N: 63.9
C=CC(OCC)C(=C)N → C=C.C=CC(O)C(=C)N: 72.4